Easiest calculated reactions found for FC(F)CS, by partner (gas phase, no zero-point energy; reactants and products apart; closed-shell steps only)

formaldehyde oxide: OOCSCC(F)F, barrier -0.16 ± 0.02 eV, ΔE -2.26 ± 0.02 eV
isoprene: C=CC(C)(C)SCC(F)F, barrier 1.69 ± 0.03 eV, ΔE -0.83 ± 0.03 eV
nitrone: CN(O)CC(F)(F)CS, barrier 2.08 ± 0.03 eV, ΔE -0.99 ± 0.03 eV
silane: FC(F)CS[SiH3].[H][H], barrier 2.19 ± 0.02 eV, ΔE -0.36 ± 0.02 eV
hydrogen cyanide: N=CSCC(F)F, barrier 2.39 ± 0.02 eV, ΔE -0.51 ± 0.02 eV
1-methoxybutadiene: C=C[C@@H](COC)[C@H](S)C(F)F, barrier 2.46 ± 0.09 eV, ΔE -0.70 ± 0.03 eV